Calculated reactions, lowest barriers found (gas phase, no zero-point energy; reactants and products apart; from a machine-learned potential)

# C=P.COC(=O)C1CS1

| product | barrier (kcal/mol) | reaction energy (kcal/mol) |
|---|---|---|
| CO/C(OPC)=C1/CS1 | 36.5 ± 0.6 | 1.9 ± 0.6 |
| COPCC(=O)C1CS1 | 36.6 ± 0.6 | -23.7 ± 0.6 |
| C=PO[C@H](OC)[C@H]1CS1 | 47.1 ± 0.6 | -10.9 ± 0.6 |
| C=POC.O=CC1CS1 | 52.3 ± 0.7 | 0.9 ± 0.6 |
| COC(=O)C1CPCS1 | 60.1 ± 2.1 | -45.7 ± 0.6 |

# O=[N+]([O-])C1CS1.P

| product | barrier (kcal/mol) | reaction energy (kcal/mol) |
|---|---|---|
| C1SC1N1O[PH3]O1 | 29.9 ± 0.5 | -2.7 ± 0.5 |
| ON(OP)C1CS1 | 34.5 ± 2.1 | -12.9 ± 0.5 |
| O=NC1CS1.O=[PH3] | 46.5 ± 2.1 | -21.2 ± 0.5 |

# C1CS1.O=P(O)(O)O

| product | barrier (kcal/mol) | reaction energy (kcal/mol) |
|---|---|---|
| O=P(O)(O)OCCS | 44.6 ± 0.6 | -12.8 ± 0.6 |